Lowest calculated barriers found (gas phase, electronic energies; relative to the pair in contact; products in contact; ±0.6 kcal/mol)

From COOC.[N-]=[N+]=[N-]

| product | barrier (kcal/mol) | reaction energy (kcal/mol) |
|---|---|---|
| COCO.[N-]=[N+]=[N-] | 25 | -70 |
| C=O.CO.[N-]=[N+]=[N-] | 30 | -60 |
| CON=[N+]=[N-].C[O-] | 35 | +25 |
| CN=[N+]=[N-].CO[O-] | 39 | +28 |

From COOC.[BH4-]

| product | barrier (kcal/mol) | reaction energy (kcal/mol) |
|---|---|---|
| CO.[BH3-]OC | 23 | -93 |
| B.C.CO[O-] | 37 | +22 |
| C=O.CO.[BH4-] | 37 | -60 |

From COOCCC#N.[Cl-]

| product | barrier (kcal/mol) | reaction energy (kcal/mol) |
|---|---|---|
| N#CCCOCO.[Cl-] | 20 | -78 |
| CO.Cl.N#C/C=C/[O-] | 27 | -55 |
| COCl.N#CCC[O-] | 28 | +18 |
| C=O.Cl.N#CCC[O-] | 29 | -20 |
| C=O.N#CCCO.[Cl-] | 30 | -68 |
| CCl.N#CCCO[O-] | 36 | +30 |

From COOCB(O)O.[Cl-]

| product | barrier (kcal/mol) | reaction energy (kcal/mol) |
|---|---|---|
| CO.Cl.O=C[B-](=O)O | 35 | -26 |
| CO.O=CB(O)O.[Cl-] | 35 | -56 |
| COO.O=[B-](O)CCl | 37 | +21 |